Isomers, calculated energies in kcal/mol (gas phase, no zero-point energy; best shapes found)

isomer,energy
CC1=NO[C@H](N)[C@@H]1C,0.0
CC(=C\N)/C(C)=N/O,9.6 ± 0.6
C/C(=C\N)C(C)N=O,30.4 ± 0.6
C=C1[C@H](C)N(O)[C@H]1N,34.3 ± 0.6
C=C(C=[NH2+])C(C)N[O-],57.4 ± 2.1

isomer,energy
BrC1COC2=C1CC2,0.0
C=CC(=C=CBr)OC,10.3 ± 0.6
COC1(C#CBr)CC1,29.2 ± 0.6